Easiest reactions found, calculated (gas phase, no zero-point energy; products apart; closed-shell steps only)

**CC(=O)[C@]1(C[C@@H](C)NO)NS1**
→ CC(=N)CC1(C(C)=O)NS1.O: barrier 65.8 ± 0.8 kcal/mol   ΔE -29.4 ± 0.8 kcal/mol  (loss of water)
→ CC(=O)ON[C@H](C)C[C@H]1NS1: barrier 79.1 ± 0.8 kcal/mol   ΔE -7.8 ± 0.8 kcal/mol
→ CC(=O)N(O)[C@H](C)C[C@H]1NS1: barrier 96.0 ± 0.8 kcal/mol   ΔE -4.7 ± 0.8 kcal/mol
**C/C=C\C(C)CC**
→ C/C=C/CC.C=C: barrier 60.4 ± 0.3 kcal/mol   ΔE +25.9 ± 0.3 kcal/mol  (loss of ethylene)
→ C=C/C=C/C.CC: barrier 72.8 ± 2.0 kcal/mol   ΔE +19.2 ± 0.3 kcal/mol  (loss of ethane)
→ C.C=C/C=C/CC: barrier 79.7 ± 0.3 kcal/mol   ΔE +17.3 ± 0.3 kcal/mol  (loss of methane)
→ C[C@H]1CC[C@H](C)C1: barrier 104.5 ± 0.3 kcal/mol   ΔE -14.9 ± 0.3 kcal/mol
**NN/C(Cl)=C1\CC=NO1**
→ Cl.NN=C=C1CC=NO1: barrier 48.5 ± 0.6 kcal/mol   ΔE +24.2 ± 0.6 kcal/mol  (loss of hydrogen chloride)